Computed activation energies (gas phase, no zero-point energy; relative to separate molecules; closed-shell steps only; machine-learned potential)

Reactant: C/C=C/CC(C)(F)CBr
Product: C/C=C/CC(C)(Br)CF
Barrier: 57.6 ± 0.6 kcal/mol

Reactant: C/C=C/CC(C)(F)CBr
Product: C=C(CBr)C/C=C/C.F
Barrier: 58.5 ± 0.6 kcal/mol

Reactant: C/C=C/CC(C)(F)CBr
Product: C/C=C/C=C(\C)CBr.F
Barrier: 60.1 ± 0.6 kcal/mol

Reactant: C/C=C/CC(C)(F)CBr
Product: C/C=C/C=C(/C)CBr.F
Barrier: 60.2 ± 0.6 kcal/mol

Reactant: C/C=C/CC(C)(F)CBr
Product: C/C=C/C/C(C)=C/Br.F
Barrier: 61.9 ± 0.6 kcal/mol

Reactant: C/C=C/CC(C)(F)CBr
Product: C/C=C/C/C(C)=C\Br.F
Barrier: 64.8 ± 0.6 kcal/mol

Reactant: C/C=C/CC(C)(F)CBr
Product: C=C(F)CBr.C=CCC
Barrier: 65.7 ± 0.6 kcal/mol

Reactant: C/C=C/CC(C)(F)CBr
Product: C/C(F)=C\Br.C=CCC
Barrier: 65.7 ± 0.6 kcal/mol

Reactant: C/C=C/CC(C)(F)CBr
Product: C/C(F)=C/Br.C=CCC
Barrier: 67.7 ± 0.6 kcal/mol

Reactant: NC(N)=C=CO.O=COCBr
Product: N=C(N)/C(=C\O)C(O)OCBr
Barrier: 1.0 ± 0.8 kcal/mol

Reactant: NC(N)=C=CO.O=COCBr
Product: NC(=C=CO)NC(O)OCBr
Barrier: 37.4 ± 0.8 kcal/mol

Reactant: NC(N)=C=CO.O=COCBr
Product: NC(N)=C(C=O)OCOCBr
Barrier: 51.9 ± 2.1 kcal/mol

Reactant: C/C=C\NC(N)(O)N(C)CN
Product: CCC=N.CN(CN)C(N)=O
Barrier: 31.6 ± 0.8 kcal/mol

Reactant: C/C=C\NC(N)(O)N(C)CN
Product: C/C=C\NC(=N)N(C)CN.O
Barrier: 37.6 ± 0.8 kcal/mol

Reactant: C/C=C\NC(N)(O)N(C)CN
Product: C[C@@H]1CN[C@](N)(N(C)CN)O1
Barrier: 82.7 ± 0.8 kcal/mol

Reactant: C/C=C\NC(N)(O)N(C)CN
Product: CC[C@@H]1CN(CN)[C@](N)(O)N1
Barrier: 97.0 ± 0.8 kcal/mol

Reactant: CO/C(=C\O)C(N)=C=O
Product: COC1=C(N)C(=O)C1O
Barrier: 15.5 ± 0.6 kcal/mol

Reactant: CO/C(=C\O)C(N)=C=O
Product: C=O.NC(=C=CO)C=O
Barrier: 58.8 ± 0.7 kcal/mol